Lowest calculated barriers found (electronic energies, gas phase; products apart; ±0.6 kcal/mol)

CCN(NC)OOO
  C/C=N/NC.OOO   barrier 32 kcal/mol   ΔE -12 kcal/mol